Calculated barriers (electronic energies, gas phase; relative to separate molecules)

Start: CSC(=O)CCc1ccccc1.O=COO
1. CSC(=O)CC[C@@]12C=CC=C[C@@H]1O2.O=CO; activation energy 27 ± 1 kcal/mol

* * *

Start: CNC.COC(=O)CC(=O)SC
1. COC(=O)CC(=O)[S-].C[NH+](C)C; activation energy 35 ± 1 kcal/mol

* * *

Start: C=NS[C@@](C)(S)[C@@H](C)Br
1. C=NS.CC(=S)C(C)Br; activation energy 44 ± 1 kcal/mol
2. C/N=S1/SC1(C)C(C)Br; activation energy 45 ± 1 kcal/mol
3. C=C(S)C(C)Br.CN=S; activation energy 60 ± 1 kcal/mol
4. C/C(S)=C(\C)Br.CN=S; activation energy 61 ± 1 kcal/mol
5. C=NS/C(C)=C(\C)Br.S; activation energy 67 ± 2 kcal/mol
6. C=[NH+][S-].CC(=S)C(C)Br; activation energy 83 ± 1 kcal/mol
7. C=NSC(C)=S.CCBr; activation energy 83 ± 1 kcal/mol

* * *

Start: N[C@@]12CC[C@@H]1C=N2
1. NC1=NC=CCC1; activation energy 21 ± 1 kcal/mol
2. C#N.NC1=CCC1; activation energy 46 ± 2 kcal/mol
3. C=CC1(N)C=CN1; activation energy 67 ± 1 kcal/mol
4. N=CC1CCC1=N; activation energy 70 ± 1 kcal/mol
5. CCC1C=NC1=N; activation energy 87 ± 1 kcal/mol

* * *

Start: C#N.CSC(=O)CC(C)=O
1. CSC(=O)/C=C(/C)OC=N; activation energy 37 ± 1 kcal/mol
2. C=C(CC(=O)SC)OC=N; activation energy 41 ± 1 kcal/mol

* * *

Start: O=C[C@@H]1C[C@@H](O)C1=O
1. O=C=C(O)C/C=C\O; activation energy 45 ± 1 kcal/mol
2. C=CC=O.O=C=CO; activation energy 48 ± 1 kcal/mol
3. O=C[C@@H]1C[C@]1(O)C=O; activation energy 53 ± 1 kcal/mol
4. O=C1/C(=C\O)CC1O; activation energy 62 ± 1 kcal/mol
5. O=CC1=C(O)C(O)C1; activation energy 75 ± 1 kcal/mol
6. CC(C=O)C(=O)C=O; activation energy 82 ± 1 kcal/mol